Addition, calculated (gas phase, electronic energies; relative to separate molecules; closed-shell steps only)

(barrier, reaction energy; kcal/mol)
C/N=C/C(N)=O.NO>>CNC(NO)C(N)=O  43 ± 1  -17 ± 1
CC1=C(N=S)N(C)O1.O/C=C(/F)Cl>>CC1=C(NSC(F)(Cl)C=O)N(C)O1  9 ± 2  -30 ± 2
C/N=C/N.C=CC(=C)OC>>C/N=C(/N)C/C=C(\C)OC  48 ± 1  -23 ± 1
C=COC.C=NCCC(=O)O>>C=NCCC(=O)OC(C)OC  26 ± 1  -20 ± 1
C=C1NC1N.CC(O)C=C=N>>C[C@@H](O)CC(=N)CC1=N[C@H]1N  28 ± 1  -43 ± 1
C/N=C/O.c1ccncc1>>CN(C=O)C1C=NC=CC1  45 ± 1  3 ± 1
C=NCN.CS>>CSN(C)CN  57 ± 2  -12 ± 1
C=COC.C=NC>>C=NCC(C)OC  36 ± 1  -23 ± 1
C1=CCC=C1.C=NCC(F)F>>FC(F)CNCC1C=CC=C1  26 ± 1  -18 ± 1
C=NCO.c1cc[nH]c1>>O/C=N/CC1C=CNC1  39 ± 1  -14 ± 1
C/N=C\F.C=COC>>C=N[C@@H](F)[C@H](C)OC  40 ± 1  -19 ± 1
C/C=C\OC=N.OC1C=NSS1>>C=C[C@@H](OC=N)N1C[C@@H](O)SS1  41 ± 1  -10 ± 1
C=NCO.C=P>>C=NCOPC  29 ± 1  -37 ± 1
C=NCCF.CC(=O)O>>CC(O)OC/N=C/CF  52 ± 1  11 ± 1
C/N=C\S.C=P>>C/N=C\SPC  33 ± 1  -40 ± 1